Computed activation energies (gas phase, electronic energies; relative to separate molecules; closed-shell steps only; machine-learned potential)

CC(N)(F)/[C:2](C[CH3:3])=C(\S)C#[CH:1] → CC(N)(F)[C:2]1(C(S)=C=[CH2:1])C[CH2:3]1 (rearrangement): broken C3–H4; formed C1–H4, C2–C3; barrier 276 ± 9 kJ/mol

C#C/C(=C(\CC)[C:2](N)(F)[CH3:3])[SH:1] → C#CC(/C(CC)=[C:2](/N)F)=[S:1].[CH4:3] (loss of methane): broken S1–H4, C2–C3; formed C3–H4; barrier 284 ± 3 kJ/mol

C#C/[C:1](S)=[C:2](\CC)C(C)(F)[NH2:3] → C#C[C@H:1](S)[C@@:2]1(CC)[C@](C)(F)[NH:3]1 (rearrangement): broken N3–H4; formed C1–H4, C2–N3; barrier 319 ± 3 kJ/mol

N[C@:2]1(C#[N:1])OC[C@H:3]1[SH:4] → N[C:2](=C=[NH:1])OC[CH:3]=[S:4] (rearrangement): broken C2–C3, S4–H5; formed N1–H5; barrier 180 ± 2 kJ/mol

N#C[C@@:1]1(N)[O:2][CH2:3][C@H:4]1S → N#C/[C:1](N)=[CH:4]\S.[O:2]=[CH2:3] (retro-[2+2] cycloaddition): broken C1–O2, C3–C4; barrier 198 ± 2 kJ/mol

N[C@]1(C#[N:1])OC[C@H]1[SH:2] → N[C@@]12[C][NH:1][S:2][C@@H]1CO2 (rearrangement): broken S2–H3; formed N1–S2, N1–H3; barrier 231 ± 2 kJ/mol

N#C[C@@:1]1(N)OC[C@H:2]1[SH:3] → N#C[C:1](=[NH2+])OC[CH2:2][S-:3] (rearrangement): broken C1–C2, S3–H4; formed C2–H4; barrier 285 ± 3 kJ/mol

N#C[C@@]1(N)O[CH2:1][C@H:2]1[SH:3] → N#CC(N)(O[CH3:1])[CH:2]=[S:3] (rearrangement): broken C1–C2, S3–H4; formed C1–H4; barrier 326 ± 2 kJ/mol

O=C1C=C(Cl)O[C:3]1.O=[C:1]=[CH:2]C1=NNN1 → O=C1C=C(Cl)O[C@:3]12[C:1](=O)[C@H:2]2C1=NNN1 ([2+1] cycloaddition): formed C1–C3, C2–C3; barrier -23 ± 4 kJ/mol

C=C=[CH:1]C#[N+]C[O:2]C → C=C=[C:1]=C=NC[OH+:2]C ([1,5] hydrogen shift): broken C1–H3; formed H3–O2; barrier 201 ± 2 kJ/mol

C=[C:2]=[CH:1]C#[N+]CO[CH3:3] → C=[CH:2][CH:1]1C#[N+]CO[CH2:3]1 (rearrangement): broken C3–H4; formed C1–C3, C2–H4; barrier 230 ± 3 kJ/mol

C=C=CC#[N+:1][CH2:2][O:3][CH3:4] → C=C=CC#[N+:1][CH3:4].[CH2:2]=[O:3] (loss of formaldehyde): broken N1–C2, O3–C4; formed N1–C4; barrier 252 ± 3 kJ/mol

COC[N+]#[C:3][CH:1]=C=[CH2:2] → COC[N+]#[C:3][CH2:2]C#[CH:1] ([1,3] shift of a group): broken C1–C3; formed C2–C3; barrier 311 ± 2 kJ/mol

BrC1=C2C=C[CH:1](O2)[CH2:2]1 → BrC(c1cc[cH:1]o1)=[CH2:2] (ring opening): broken C1–C2; barrier 53 ± 2 kJ/mol

Br[C:1]1=C2[CH:2]=C[CH:3](C1)[O:4]2 → Br[C@@:1]12C[CH:3]=C[C@@H:2]1C2=[O:4] (rearrangement): broken C3–O4; formed C1–C2; barrier 160 ± 9 kJ/mol

Br[C:1]1=[C:2]2OC(C1)[CH:4]=[CH:3]2 → Br[C@:1]12C[C@@H]3O[C:2][C@H:3]1[C@@H:4]32 (rearrangement): broken C1–C2; formed C1–C3, C1–C4; barrier 181 ± 2 kJ/mol

BrC1=C2C=[CH:1]C(O2)[CH2:2]1 → BrC1=[CH:2]C2OC1=C[CH2:1]2 ([1,5] hydrogen shift): broken C2–H3; formed C1–H3; barrier 216 ± 3 kJ/mol

CCN[O:1][CH:2](N)[NH2:3] → CCN[OH:1].N[CH:2]=[NH:3] (fragmentation): broken O1–C2, N3–H4; formed O1–H4; barrier 188 ± 2 kJ/mol

CCNO[CH:1]([NH2:2])[NH2:3] → CCNO[CH:1]=[NH:2].[NH3:3] (loss of ammonia): broken C1–N3, N2–H4; formed N3–H4; barrier 228 ± 2 kJ/mol

C[CH2:1][NH:2][O:3]C(N)N → C[CH:1]=[NH:2].NC(N)[OH:3] (fragmentation): broken C1–H4, N2–O3; formed O3–H4; barrier 257 ± 2 kJ/mol